CC(=O)OCS(=O)(=O)Cl with 13 partners: lowest computed barriers found (gas phase, electronic energies; reactants and products apart; closed-shell steps only; machine-learned potential)

| partner | products | barrier (kJ/mol) | reaction energy (kJ/mol) |
|---|---|---|---|
| dimethylborane | CB(C)OC(C)OCS(=O)(=O)Cl | 36 ± 4 | -171 ± 4 |
| formic acid | CC(O)(OC=O)OCS(=O)(=O)Cl | 66 ± 4 | 14 ± 4 |
| boron trifluoride | CC(F)(OCS(=O)(=O)Cl)OB(F)F | 95 ± 4 | 28 ± 4 |
| hydrogen chloride | CC(O)(Cl)OCS(=O)(=O)Cl | 118 ± 3 | 20 ± 3 |
| ozone | CC1(OCS(=O)(=O)Cl)OOOO1 | 118 ± 4 | 79 ± 4 |
| N,N-dimethylvinylamine | C=C(OCS(=O)(=O)Cl)OC(C)N(C)C | 127 ± 4 | 38 ± 4 |
| hydroxylamine | CC(=O)ON.O=S(=O)(Cl)CO | 143 ± 3 | -12 ± 3 |
| hydrogen fluoride | CC(=O)OCS(=O)(O)(F)Cl | 148 ± 3 | 124 ± 3 |
| methanol | COC(C)(O)OCS(=O)(=O)Cl | 160 ± 3 | -11 ± 3 |
| silane | CC(=O)OC[SH](=O)(Cl)O[SiH3] | 183 ± 3 | 64 ± 3 |
| hydrogen sulfide | CC(O)(S)OCS(=O)(=O)Cl | 186 ± 3 | 11 ± 3 |
| methyl azide | CC(=O)OCS1(=O)(Cl)ON=NN1C | 206 ± 4 | 203 ± 4 |
| isoprene | C=C(C)C(C)CC(=O)OCS(=O)(=O)Cl | 235 ± 10 | -85 ± 4 |